[1,5] hydrogen shift: 10 computed examples (electronic energies, gas phase; closed-shell steps only)

(barrier, reaction energy; eV)
CC(=O)CCC(=O)C[O-]>>C/C([O-])=C\CC(=O)CO  0.27 ± 0.02  -0.11 ± 0.02
CCOC(N=S)=C(C)C>>C=C(C)/C(=N\S)OCC  0.51 ± 0.09  -0.77 ± 0.09
C#C/C(=N/N)C(C)=S>>C#C/C(N=N)=C(\C)S  0.55 ± 0.02  0.33 ± 0.02
C/N=C(\NC)OC(C)=S>>C=C([S-])O/C(NC)=[NH+]/C  1.13 ± 0.03  0.43 ± 0.03
CC=C=N/C(P)=C(\C)C=S>>C=C(C=S)/C(P)=N\C=C\C  1.44 ± 0.03  -0.16 ± 0.03
C=C=C/C(N)=C(\C)F>>C=C/C=C(/N)C(=C)F  1.46 ± 0.03  -0.46 ± 0.02
C/C=C(\C=O)CN>>C=C/C(=C\O)CN  1.51 ± 0.02  0.41 ± 0.02
CC#CC(=O)C=N>>C=C=C=C(O)C=N  2.62 ± 0.02  0.47 ± 0.02
C=C1CCCN(C)C1=S>>CC1=C([S-])[N+](C)=CCC1  2.92 ± 0.03  1.08 ± 0.03
NC(=C=C=O)CCl>>N/C(C#CO)=C\Cl  3.28 ± 0.02  1.18 ± 0.02